Loss of formaldehyde, calculated barrier and reaction energy (electronic energies, gas phase; products apart; closed-shell steps only)

(barrier, reaction energy; kJ/mol)
CCC(CO)C1(C)CC1 | C=O.CCCC1(C)CC1 | 383 ± 2 | +78 ± 2
CC/C(=C/Br)C(=S)OC | C=O.CCC(=C=S)CBr | 288 ± 3 | +106 ± 3
CC(=O)C(C)(Cl)OCO | C=O.CC(=O)C(C)(O)Cl | 206 ± 3 | +48 ± 3
COCC#CN(CO)C(=O)S | C=O.COCC=C=NC(=O)S | 186 ± 3 | +60 ± 3
CC/C=C(/OC)C(O)CC | C=O.CC/C=C\C(O)CC | 428 ± 2 | +65 ± 2
O=CCNCO | C=O.NCC=O | 197 ± 2 | +79 ± 2
COC1NCCC1=O | C=O.OC1=CNCC1 | 233 ± 2 | +115 ± 2
C=C1C=CN(CO)O1 | C=C1CC=NO1.C=O | 191 ± 2 | +57 ± 2
CNC(C#CP)C=O | C=O.CNC=C=C=P | 277 ± 2 | +94 ± 2
O=CCNCO | C=NCO.C=O | 356 ± 2 | +128 ± 2
C#CN(OC)[C@@H]1CO[C@@H]1C | C=C=N[C@@H]1CO[C@@H]1C.C=O | 109 ± 3 | -159 ± 3
O=P(O)(O)[C@@H]1CCC[C@H]1CO | C=O.O=P(O)(O)C1CCCC1 | 407 ± 3 | +103 ± 3
C=C(N)C(CS)OC | C/C(N)=C/CS.C=O | 219 ± 2 | +43 ± 2
C/N=C(\OC)ONCl | C/N=C/ONCl.C=O | 421 ± 3 | +82 ± 2